Calculated relative energies of isomers, eV (gas phase, no zero-point energy; best shapes found; from a machine-learned potential)

isomer,energy
C=C1[C@@H]2P1[C@]2(C)CC,0.00
C=C1P=C1C(C)CC,0.18 ± 0.02
C=C1P/C1=C(/C)CC,0.31 ± 0.02
CC1=[PH]=C1C1(C)CC1,0.43 ± 0.02

isomer,energy
C=C1CNC(=O)N1,0.00
CC1=NC(O)=NC1,0.42 ± 0.02
C=C1CNC(O)=N1,0.68 ± 0.02
C=C1CN=C(O)N1,0.71 ± 0.02
N=C(O)N=C1CC1,2.19 ± 0.02
C=C1CN=C([OH2+])[N-]1,3.70 ± 0.02

isomer,energy
CC(=O)OCNC(=O)O,0.00
CC(=O)ONCC(=O)O,2.04 ± 0.03
CC(=O)OC(=O)CNO,2.63 ± 0.03
CC(=O)ONC=C(O)O,2.91 ± 0.03
C=C(O)ONCC(=O)O,3.11 ± 0.03

isomer,energy
CCC1=CC(=O)CC1,0.00
C=C(CC)C(C)=C=O,1.10 ± 0.01
C/C=C(/C=C=O)CC,1.13 ± 0.01
CCC#CC(=O)CC,1.56 ± 0.01
CCC(=C=C=O)CC,1.69 ± 0.01
C/C=C(\C#CO)CC,2.40 ± 0.01

isomer,energy
CCNCOC(C)=O,0.00
CCCNOC(C)=O,1.22 ± 0.02
CCCN1OC1(C)O,2.08 ± 0.02
C=C(O)ONCCC,2.32 ± 0.02

isomer,energy
CC[C@@H]1OCO[C@@]1(F)CCl,0.00
CC(C)OCO/C(F)=C/Cl,1.18 ± 0.03
CCCOCO/C(F)=C/Cl,1.30 ± 0.03
CCCOC[OH+]/C(F)=[C-]/Cl,4.89 ± 0.03